Easiest reactions found, calculated (gas phase, electronic energies; products apart, ions in contact; machine-learned potential)

Start: O=C=C1SCC=C1Cl

| product | barrier (kcal/mol) | reaction energy (kcal/mol) |
|---|---|---|
| C=C/C(Cl)=C(\[S-])C#[O+] | 32.9 ± 0.6 | 18.0 ± 0.6 |
| O=Cc1sccc1Cl | 62.9 ± 0.6 | -25.9 ± 0.6 |
| O=C=C=C(Cl)/C=C\S | 71.1 ± 2.1 | 18.2 ± 0.6 |

Start: CC(=O)O[S+](C)C(C)=C=O

| product | barrier (kcal/mol) | reaction energy (kcal/mol) |
|---|---|---|
| C/[S+]=C(\C)C(=O)OC(C)=O | 20.5 ± 0.7 | -14.2 ± 0.7 |
| C=C(O)O[S+](C)C(C)=C=O | 79.5 ± 0.7 | 24.6 ± 0.7 |
| COC(C)=O.C[S+]=C=C=O | 92.5 ± 0.7 | 32.9 ± 0.7 |

Start: C/N=C/OC(C)(N)OC

| product | barrier (kcal/mol) | reaction energy (kcal/mol) |
|---|---|---|
| CNC=O.COC(C)=N | 13.0 ± 0.6 | -7.9 ± 0.6 |
| C=C(OC)O/C=N/C.N | 74.5 ± 0.6 | 23.8 ± 0.6 |